Lowest calculated barriers found (gas phase, electronic energies; machine-learned potential, ±2 kJ/mol)

reactant: C=CCC(=O)C=[N+]=[N-]
product: O=C1C=NN2CC2C1
barrier: 140 kJ/mol
reaction energy: 44 kJ/mol

reactant: C=CCC(=O)C=[N+]=[N-]
product: O=C1C[C@H]2CN=N[C@@H]12
barrier: 153 kJ/mol
reaction energy: -8 kJ/mol

reactant: C=CCC(=O)C=[N+]=[N-]
product: C=C1CC(=O)C=NN1
barrier: 265 kJ/mol
reaction energy: -58 kJ/mol

reactant: C=CCC(=O)C=[N+]=[N-]
product: C=CC[N+](=[N-])C=C=O
barrier: 270 kJ/mol
reaction energy: 200 kJ/mol

reactant: C=CCC(=O)C=[N+]=[N-]
product: C=CC/N=N\C=C=O
barrier: 276 kJ/mol
reaction energy: 114 kJ/mol